Calculated barriers (electronic energies, gas phase; relative to separate molecules; closed-shell steps only; machine-learned potential)

CN1C=C(F)N1N

| product | barrier (kJ/mol) | kind |
|---|---|---|
| C/N=C/C(F)=N/N | 43 ± 2 | ring opening |
| C[N+]1=CC(N)(F)[N-]1 | 209 ± 2 | [1,2] shift of a group |

C=C(C(=O)OC)C(O)Br

| product | barrier (kJ/mol) | kind |
|---|---|---|
| Br.C=C(C=O)C(=O)OC | 127 ± 3 | loss of hydrogen bromide |
| C=C1C(=O)OC1Br.CO | 261 ± 3 | loss of methanol |
| C=C=C(O)OC.O=CBr | 265 ± 3 |  |
| C=O.CC(=C=O)C(O)Br | 291 ± 3 | loss of formaldehyde |
| COC(=O)[C@]1(C)O[C@@H]1Br | 349 ± 3 |  |

COCC1C[CH+]CCC1

| product | barrier (kJ/mol) | kind |
|---|---|---|
| COCC1CC[CH+]CC1 | 94 ± 2 |  |

ONSC(CF)CCl

| product | barrier (kJ/mol) | kind |
|---|---|---|
| ONSCC(Cl)CF | 223 ± 2 |  |
| FCC(S)CCl.N=O | 245 ± 2 |  |
| C=C(CF)SNO.Cl | 274 ± 2 | loss of hydrogen chloride |
| C=C(CCl)SNO.F | 275 ± 2 | loss of hydrogen fluoride |
| N=S.OC(CF)CCl | 321 ± 9 |  |
| F/C=C\CCl.ONS | 343 ± 9 |  |
| ONSC(F)CCCl | 396 ± 2 |  |

N/N=C1/NOS1.N=C1C=COC1

| product | barrier (kJ/mol) | kind |
|---|---|---|
| N=C1C=COC1.NN=C=NOS | 107 ± 4 |  |
| N=N[C@]1([C@@]2(N)C=COC2)NOS1 | 116 ± 4 | addition |
| NNC1(Nc2ccoc2)NOS1 | 151 ± 4 | addition |
| N=N[C@]1([C@@H]2CC(=N)CO2)NOS1 | 181 ± 4 | addition |

N=C1N[C@H]2C[C@@H]12.NC1(F)C2=C1C2

| product | barrier (kJ/mol) | kind |
|---|---|---|
| N[C@]1(F)[C@@H]2C[C@@]21NC1=N[C@H]2C[C@@H]12 | 3 ± 4 | addition |